[1,6] hydrogen shift, calculated (electronic energies, gas phase; closed-shell steps only; machine-learned potential)

(reaction energy, barrier; kcal/mol)
C#CS/C(=C/C)CC>>C=[C-]/[S+]=C(\C=C)CC  28.3 ± 0.6  50.6 ± 0.6
C=NN(C)C(CC)C(C)=N>>C=C([NH-])C(CC)/[N+](C)=N\C  52.7 ± 2.1  54.2 ± 0.7
O=C(NP)OC#CF>>O=C(N[PH-])[O+]=C=CF  15.6 ± 2.1  35.9 ± 0.6
C=C=C=C1C(S)=CSC1(C)Br>>CC#CC1=C([S-])C=[S+]C1(C)Br  11.7 ± 2.2  48.2 ± 0.8
FC1=C=NCC=N1>>FC1=NCC=N[C]1  -5.1 ± 2.1  35.8 ± 2.1
C/C(C#N)=C/NO>>CC(=C=N)/C=[NH+]\[O-]  22.2 ± 0.5  36.6 ± 0.5